Calculated reactions (electronic energies, gas phase; relative to separate molecules)

Start: C=C(OC)C(=S)Br

| product | barrier (kcal/mol) |
|---|---|
| COC1=C(Br)SC1 | 34.1 ± 0.5 |
| COC(=C=S)CBr | 46.8 ± 0.5 |
| C=C=C(S)Br.C=O | 61.5 ± 0.5 |
| C=C([O-])/C(Br)=[S+]\C | 63.9 ± 0.5 |

* * *

Start: NCC(Cl)(OSO)SF

| product | barrier (kcal/mol) |
|---|---|
| NCC(F)(OSO)SCl | 24.8 ± 0.7 |
| NCC(F)(Cl)SOSO | 49.8 ± 0.6 |

* * *

Start: C=CC/N=C\C.[O-]c1n[s+]oc1O

| product | barrier (kcal/mol) |
|---|---|
| C/C=N\CC1C[S+]1/N=C(\[O-])C(=O)O | 11.6 ± 2.2 |
| C/C=N\CCCOc1o[s+]nc1[O-] | 28.8 ± 0.9 |
| C/C=N\C[C@@H]1C[C@@]2(O)OSN1C2=O | 30.6 ± 2.2 |